Calculated barriers (gas phase, no zero-point energy; from a machine-learned potential)

C[C@H]1C[C@H:1]([O:2][Br:3])[C@@:4]1(C)[OH:5]>>CC(C[CH:1]=[O:2])[C:4](C)=[O:5].[BrH:3]
broken C1-C4, O2-Br3, O5-H6; formed Br3-H6
Ea = 28 ± 2 kcal/mol

C[C@H:1]1C[C@H](OBr)[C@@:2]1(C)[OH:3]>>C[CH2:1]CC(OBr)[C:2](C)=[O:3]
broken C1-C2, O3-H4; formed C1-H4
Ea = 77 ± 1 kcal/mol